Computed barriers and reaction energies (electronic energies, gas phase; products apart; closed-shell steps only)

O=[C:2]([c:1]1ccc(Oc2ccccc2)s1)[NH2:3]>>O=[C:2]=[NH:3].c1ccc(Oc2cc[cH:1]s2)cc1
broken C1–C2, N3–H4; formed C1–H4
barrier 295 ± 4 kJ/mol   ΔE 75 ± 4 kJ/mol


NCc1ccc([CH:1]2[CH2:2][O:3]2)s1>>NCc1ccc([CH2:1][CH:2]=[O:3])s1
broken C1–O3, C2–H4; formed C1–H4
barrier 203 ± 9 kJ/mol   ΔE -91 ± 3 kJ/mol

NCc1ccc([CH:1]2[CH2:2][O:3]2)s1>>NCc1ccc([C:1]([CH3:2])=[O:3])s1
broken C1–H4, C2–O3; formed C2–H4
barrier 266 ± 9 kJ/mol   ΔE -135 ± 3 kJ/mol

NCc1c[cH:1]c([CH:2]2[CH2:3][O:4]2)s1>>NCC1=C[CH2:1]/C(=[CH:2]\[CH:3]=[O:4])S1
broken C2–O4, C3–H5; formed C1–H5
barrier 302 ± 9 kJ/mol   ΔE -42 ± 3 kJ/mol

c1c(C2CO2)s[c:2](C[NH2:3])[cH:1]1>>C1=C([C@@H]2CO2)S[C@:2]2(C[NH:3]2)[CH2:1]1
broken N3–H4; formed C1–H4, C2–N3
barrier 361 ± 3 kJ/mol   ΔE 124 ± 3 kJ/mol

NC[c:1]1ccc([CH:2]2CO2)s1>>NC[CH:1]1C=C/C(=[C:2]2/CO2)S1
broken C2–H3; formed C1–H3
barrier 405 ± 3 kJ/mol   ΔE 100 ± 3 kJ/mol

NC[c:2]1cc[c:1](C2O[CH2:3]2)s1>>NC[C@@H:2]1C=C[C@@:1]2(S1)[C@H]1O[C@H:3]12
broken C3–H4; formed C1–C3, C2–H4
barrier 436 ± 3 kJ/mol   ΔE 224 ± 3 kJ/mol


C([c:1]1ccc(-c2ccccc2)[s:2]1)#[CH:3]>>C1=[C:1]=CC=C(c2ccccc2)[S:2][CH:3]=1
broken C1–S2; formed S2–C3
barrier 372 ± 4 kJ/mol   ΔE 245 ± 4 kJ/mol


c1coc(-c2cc[c:2]([OH:3])[s:1]2)c1>>C(=C/[CH:2]=[O:3])/C(c1ccco1)=[S:1]
broken S1–C2, O3–H4; formed C2–H4
barrier 278 ± 3 kJ/mol   ΔE 96 ± 3 kJ/mol

c1coc(-c2cc[c:2]([OH:3])[s:1]2)c1>>C(/C=C(/c1ccco1)[SH:1])=[C:2]=[O:3]
broken S1–C2, O3–H4; formed S1–H4
barrier 301 ± 3 kJ/mol   ΔE 88 ± 3 kJ/mol


C#Cc1c[cH:1]c(C#C[CH3:2])s1>>C#CC1=C[CH2:1]C(=C=C=[CH2:2])S1
broken C2–H3; formed C1–H3
barrier 332 ± 3 kJ/mol   ΔE 127 ± 3 kJ/mol

CC#Cc1cc[c:2](C#[CH:3])[s:1]1>>CC#CC1=CC=[C:2]=C=[CH:3][S:1]1
broken S1–C2; formed S1–C3
barrier 370 ± 3 kJ/mol   ΔE 241 ± 3 kJ/mol


c1cc([CH:1]2[CH2:2][CH2:3][CH2:4]2)sc1C1CCC1>>[CH2:2]=[CH2:3].c1cc([CH:1]=[CH2:4])sc1C1CCC1
broken C1–C2, C3–C4
barrier 286 ± 9 kJ/mol   ΔE 84 ± 4 kJ/mol

c1cc(C2[CH2:1][CH2:2][CH2:3]2)sc1C1CCC1>>c1cc(C([CH:1]=[CH2:2])[CH3:3])sc1C1CCC1
broken C1–H4, C2–C3; formed C3–H4
barrier 333 ± 9 kJ/mol   ΔE -15 ± 4 kJ/mol


Sc1c[cH:1]c(-[c:2]2cc[cH:3]s2)s1>>SC1=C[C:1]2=C(S1)[C:2]21C=C[CH2:3]S1
broken C1–H4; formed C1–C2, C3–H4
barrier 491 ± 4 kJ/mol   ΔE 310 ± 3 kJ/mol


c1cc(-c2ccc(NC([CH3:1])=[O:2])s2)ccn1>>c1cc(-c2ccc(NC(=[CH2:1])[OH:2])s2)ccn1
broken C1–H3; formed O2–H3
barrier 289 ± 4 kJ/mol   ΔE 112 ± 4 kJ/mol

O=[C:2]([NH:1]c1ccc(-c2ccncc2)s1)[CH3:3]>>O=[C:2]=[N:1]c1ccc(-c2ccncc2)s1.[CH4:3]
broken N1–H4, C2–C3; formed C3–H4
barrier 355 ± 4 kJ/mol   ΔE 72 ± 4 kJ/mol